Calculated reactions and barriers (gas phase, electronic energies; reactants and products apart; ±3 kJ/mol)

COC=[CH2:3].CS(=O)(C=[C:1]=O)=[O:2] → CO/C=[CH:3]\[C:1](=O)C=S(C)(=O)[OH:2] (addition): broken C3–H4; formed C1–C3, O2–H4; reaction energy 38 kJ/mol   barrier 113 kJ/mol

C=[CH:3]OC.CS(=O)(C=[C:1]=O)=[O:2] → C=[C:3](OC)[C:1](=O)C=S(C)(=O)[OH:2] (addition): broken C3–H4; formed C1–C3, O2–H4; reaction energy 17 kJ/mol   barrier 176 kJ/mol

COC=[CH2:3].CS(=O)(=O)[CH:1]=[C:2]=O → CO/C=[CH:3]\[C:2](=O)[CH2:1]S(C)(=O)=O (addition): broken C3–H4; formed C1–H4, C2–C3; reaction energy -128 kJ/mol   barrier 202 kJ/mol

CO[CH:4]=[CH2:3].CS(=O)([CH:1]=C=O)=[O:2] → CO[CH2:4][CH2:3][O:2]S(C)(=O)=[C:1]=C=O (addition): broken C1–H5; formed O2–C3, H5–C4; reaction energy 73 kJ/mol   barrier 228 kJ/mol

CS(=O)C=[C:1]=[O:2].C[N+](=[CH2:3])[O-:4] → CN1[CH2:3][O:2]/[C:1](=C\S(C)=O)[O:4]1 ([3+2] cycloaddition): formed C1–O4, O2–C3; reaction energy -92 kJ/mol   barrier 9 kJ/mol

C=[N+:2](C)[O-:3].C[S:1](=O)C=C=O → C=[N:2]C.C[S:1](=O)(C=C=O)=[O:3] (substitution at oxygen): broken N2–O3; formed S1–O3; reaction energy -188 kJ/mol   barrier 158 kJ/mol

C[C@H]1OC(=[NH:4])[C@:3](C)([N:2]=[CH2:1])O1 → CC1OC([NH2:4])=[C:3](C)O1.[CH:1]#[N:2] (loss of hydrogen cyanide): broken C1–H5, N2–C3; formed N4–H5; reaction energy 79 kJ/mol   barrier 218 kJ/mol

C[C@:2]1(N=[CH2:1])C(=N)O[C@H:4](C)[O:3]1 → C/[C:2](=N/[CH3:1])C(=N)O[C:4](C)=[O:3] (rearrangement): broken C2–O3, C4–H5; formed C1–H5; reaction energy -23 kJ/mol   barrier 267 kJ/mol

C=N[C@]1(C)O[C@@H:1]([CH3:2])[O:3]C1=N → C=NC(C)(O[CH:1]=[CH2:2])C(=N)[OH:3] (rearrangement): broken C1–O3, C2–H4; formed O3–H4; reaction energy 69 kJ/mol   barrier 272 kJ/mol

C=N[C@]1(C)O[C@@H](C)[O:1][C:2]1=[NH:3] → C=N[C@](C)(O[C@@H](C)[OH:1])[C:2]#[N:3] (rearrangement): broken O1–C2, N3–H4; formed O1–H4; reaction energy 34 kJ/mol   barrier 292 kJ/mol

C=[N:1][C@:2]1([CH3:3])O[C@@H](C)OC1=N → C=[NH:1].CC1OC(=N)[C:2](=[CH2:3])O1 (fragmentation): broken N1–C2, C3–H4; formed N1–H4; reaction energy 100 kJ/mol   barrier 302 kJ/mol

C=N[C@]1(C)O[C@@H:1](C)[O:2][C:3]1=N → C=NC(C)(O[C:1](C)=[O:2])[CH:3]=N (rearrangement): broken C1–H4, O2–C3; formed C3–H4; reaction energy 5 kJ/mol   barrier 351 kJ/mol